Calculated start, saddle point and product (gas phase, electronic energies; from a machine-learned potential, ±0.8 kcal/mol)

FCCBr.O=P([O-])(O)O → O=P(O)(O)OCCF.[Br-] (substitution at carbon)

Start (Å)
C -0.665 0.635 1.570
Br -1.688 0.594 3.241
C 0.784 0.351 1.803
F 1.362 1.325 2.622
H -1.074 -0.135 0.922
H -0.819 1.621 1.146
H 0.929 -0.612 2.287
H 1.276 0.379 0.831
O 0.577 0.727 -1.385
P 0.004 -0.595 -1.727
O -0.475 -1.557 -0.704
O 1.089 -1.369 -2.664
O -1.227 -0.345 -2.766
H 1.685 -0.695 -2.994
H -1.840 -1.070 -2.637

Saddle point (Å), 22.5 kcal/mol above the start
C -0.358 0.468 1.150
Br -1.465 0.693 3.394
C 1.033 0.203 1.628
F 1.794 1.361 1.566
H -1.021 -0.364 1.004
H -0.706 1.471 1.020
H 1.022 -0.135 2.658
H 1.495 -0.537 0.980
O 0.149 0.510 -0.748
P -0.288 -0.641 -1.625
O -0.761 -1.901 -1.034
O 0.958 -0.897 -2.614
O -1.414 -0.068 -2.629
H 1.575 -0.169 -2.505
H -2.097 -0.740 -2.700

Product (Å), -12.8 kcal/mol from the start
C 0.132 0.926 0.704
Br -3.200 -0.620 1.170
C 1.049 0.129 1.585
F 2.340 0.664 1.568
H -0.901 0.637 0.925
H 0.255 1.989 0.903
H 0.687 0.174 2.612
H 1.110 -0.901 1.247
O 0.420 0.752 -0.692
P -0.095 -0.569 -1.411
O 0.511 -1.797 -0.895
O 0.319 -0.255 -2.915
O -1.636 -0.475 -1.497
H 1.080 -0.804 -3.121
H -2.155 -0.594 -0.640

Changing bonds at start, saddle and product (Å; atoms numbered as listed): C1–Br2 1.96, 2.51, 3.70; C1–O9 3.21, 1.97, 1.44